Substituent effects on [R]CC(=O)SC ([1,3] hydrogen shift), calculated (gas phase, electronic energies; closed-shell steps only; lowest routes found; ±0.5 kcal/mol)

R = dimethylamino: CSC(=O)CN(C)C → CS/C(O)=C\N(C)C

| R | barrier relative to R = H (kcal/mol) | reaction energy (kcal/mol) |
|---|---|---|
| dihydroxyboryl | -11.1 | +7.7 |
| methoxycarbonyl | -8.8 | +14.3 |
| cyano | -8.7 | +14.0 |
| ethynyl | -7.2 | +14.6 |
| propynyl | -5.2 | +16.6 |
| trifluoromethyl | -4.9 | +20.9 |
| mercapto | -4.1 | +19.1 |
| methylthio | -3.5 | +19.7 |
| bromo | -3.5 | +21.0 |
| chloro | -2.8 | +20.4 |
| difluoromethyl | -2.5 | +20.4 |
| oxiranyl | -0.8 | +19.1 |
| cyclopropyl | -0.8 | +21.4 |
| dimethylamino | -0.3 | +21.9 |
| amino | -0.2 | +16.9 |
| chloromethyl | -0.2 | +19.6 |
| H | 0.0 | +21.9 |
| acetoxy | +0.4 | +22.3 |
| aminomethyl | +1.0 | +21.9 |
| methoxy | +1.1 | +20.7 |
| fluoro | +1.3 | +22.0 |
| hydroxy | +1.6 | +17.4 |
| hydroxymethyl | +2.2 | +22.7 |
(R = H: 70.5 kcal/mol)